Loss of hydrogen bromide: 12 computed examples (gas phase, no zero-point energy; products apart; closed-shell steps only; machine-learned potential, ±0.7 kcal/mol)

(reaction energy, barrier; kcal/mol)
CCC(Br)(CO)CCO → Br.C/C=C(/CO)CCO: 21.2, 44.8
C[C@H]1OC(N)(N)O[C@@](Cl)(Br)O1 → Br.CC(OC(=N)N)OC(=O)Cl: -6.5, 54.8
O=C1[BH2-][OH+]C(Br)C1 → Br.C=CO[BH2-]C#[O+]: -2.1, 30.3
CCSC(C)(Br)SSC → Br.C=C(SCC)SSC: 20.0, 39.5
O=C(O[C@H](O)Br)O[C@H]1CS1 → Br.O=COC(=O)OC1CS1: 9.2, 27.3
C/N=C/C(=O)[C@](N)(Br)[C@@H](C)S → Br.C/N=C/C(=O)/C(N)=C(/C)S: 17.6, 31.0
C#C[C@]1(Br)C[C@@H](O)N1C → Br.C#CC1=CC(O)N1C: 28.2, 33.3
C#C[C@]1(Br)C[C@@H](O)N1C → Br.C#C/C(CC=O)=N\C: 6.2, 13.1
COC(=O)C(N)(Br)PO → Br.COC(=O)/C(N)=P/O: 9.3, 58.1
CC1=CCC[C@](Cl)(Br)[C@H]1Cl → Br.CC1=CCC=C(Cl)C1Cl: 15.6, 50.8
CCC(Br)(CO)CCO → Br.CC/C(=C\O)CCO: 17.9, 47.6
O=C=C(CS)/N=C\Br → Br.O=C=C1CSC=N1: -1.3, 34.8